Partners for O=C=CF: lowest computed barriers found (electronic energies, gas phase; relative to separate molecules; machine-learned potential)

- cyclopentadiene → O=C1[C@@H](F)[C@H]2C=CC[C@@H]12 (barrier 11 ± 3 kJ/mol, reaction energy -163 ± 3 kJ/mol)
- hydroxyborane → BC(F)C(=O)O (barrier 16 ± 2 kJ/mol, reaction energy -63 ± 2 kJ/mol)
- 1-methoxybutadiene → CO/C=C/[C@@H]1CC(=O)[C@@H]1F (barrier 23 ± 3 kJ/mol, reaction energy -149 ± 3 kJ/mol)
- phosphaethene → O=C1CPC1F (barrier 32 ± 2 kJ/mol, reaction energy -206 ± 2 kJ/mol)
- 1,3-butadiene → C=C[C@@H]1CC(=O)[C@H]1F (barrier 38 ± 3 kJ/mol, reaction energy -158 ± 2 kJ/mol)
- methanethiol → CSC(=O)CF (barrier 79 ± 2 kJ/mol, reaction energy -207 ± 2 kJ/mol)
- hydrogen fluoride → O=C(F)CF (barrier 108 ± 1 kJ/mol, reaction energy -178 ± 2 kJ/mol)
- phenol → O=C1[C@@H](F)[C@@H]2C=CC(O)=C[C@H]12 (barrier 111 ± 4 kJ/mol, reaction energy -37 ± 3 kJ/mol)
- ethanol → CCOC(=O)CF (barrier 114 ± 2 kJ/mol, reaction energy -224 ± 2 kJ/mol)
- water → OC(O)=CF (barrier 118 ± 2 kJ/mol, reaction energy -96 ± 1 kJ/mol)